Ring opening: 15 computed examples (gas phase, electronic energies; closed-shell steps only)

(barrier; kcal/mol)
O=C=NC1=C2OCNC2N1 → N=C(N=C=O)C1=CNCO1: 12.5 ± 0.7
CC1=CN=CNC1O → CC(/C=N\C=N)=C\O: 41.9 ± 0.6
CCC1(N)C(=O)N1C → CCC(=[NH2+])/C([O-])=N/C: 4.1 ± 0.6
CC1=CC(=S)N1 → CC(=N)C=C=S: 15.5 ± 0.4
CC1=CC(O)S1 → CC(=S)/C=C/O: 14.8 ± 0.5
C[C@H](N)[C@]1(C)C=CO1 → C/C(=C\C=O)C(C)N: 29.1 ± 0.6
CCN1CC2NC(C)=C1O2 → CCN1CC=[NH+]C(C)=C1[O-]: 35.1 ± 2.2
CCC1(OC)C=C(C)C1 → C=C(C)/C=C(\CC)OC: 33.5 ± 0.4
NC1CC=C1N=O → C=C/C(=C/N)N=O: 21.8 ± 0.5
N=C(Br)C1=NCC1 → C=NC(=C)C(=N)Br: 34.8 ± 0.5
C=C[C@H]1C=N[C@@H]1N → C=C/C=C/N=C/N: 19.2 ± 0.5
CC1=CN=CNC1O → CC(/C=N\C=N)=C/O: 45.9 ± 0.6
CC1(C)CNC=C1Br → C=[NH+][CH-]C(Br)=C(C)C: 76.5 ± 2.1
CC1=NCC1CN → C=N/C(C)=C/CN: 37.2 ± 0.5
CC1=C(N)O[C@]12C[C@H]2C → C/C(C(N)=O)=C1\CC1C: 24.0 ± 0.7